Computed reactant, transition state and product (gas phase, electronic energies; from a machine-learned potential, ±0.6 kcal/mol)

CP[C@@H]1C[C@H](N)N[C@H]1O → CPC(C=O)CC(N)N

Start (Å)
C -0.288 2.201 -2.367
P -1.366 1.139 -1.320
C -0.108 -0.026 -0.637
C -0.747 -1.242 0.042
C 0.148 -1.497 1.251
N -0.492 -2.294 2.260
N 0.561 -0.145 1.691
C 0.730 0.641 0.482
O 2.079 0.619 0.059
H 0.352 1.624 -3.033
H -0.905 2.879 -2.955
H 0.344 2.802 -1.715
H -1.847 0.283 -2.339
H 0.584 -0.339 -1.420
H -1.754 -1.002 0.403
H -0.825 -2.105 -0.616
H 1.053 -2.016 0.934
H 0.116 -2.427 3.056
H -1.345 -1.855 2.584
H -0.189 0.251 2.247
H 0.419 1.671 0.686
H 2.610 0.776 0.844

Saddle point (Å), 39.2 kcal/mol above the start
C -0.128 2.088 -2.542
P -1.345 1.064 -1.618
C -0.175 0.028 -0.637
C -0.848 -1.104 0.132
C 0.167 -1.492 1.204
N -0.420 -2.221 2.285
N 0.786 -0.173 1.560
C 0.528 0.871 0.447
O 1.815 1.226 0.237
H 0.614 1.486 -3.062
H -0.654 2.718 -3.259
H 0.391 2.728 -1.831
H -1.614 0.111 -2.628
H 0.618 -0.368 -1.275
H -1.757 -0.742 0.626
H -1.122 -1.958 -0.484
H 0.960 -2.099 0.771
H 0.249 -2.499 2.988
H -1.183 -1.722 2.719
H 0.525 0.139 2.490
H -0.137 1.662 0.830
H 1.863 0.198 1.182

Product (Å), 5.7 kcal/mol from the start
C -0.206 1.846 -2.965
P -1.305 1.089 -1.701
C -0.029 0.350 -0.546
C -0.717 -0.649 0.378
C 0.257 -1.421 1.257
N -0.459 -2.519 1.893
N 0.950 -0.475 2.125
C 0.575 1.521 0.177
O 1.571 2.098 -0.189
H 0.557 1.160 -3.325
H -0.817 2.181 -3.802
H 0.284 2.715 -2.529
H -1.577 -0.123 -2.375
H 0.756 -0.128 -1.136
H -1.434 -0.122 1.019
H -1.291 -1.367 -0.209
H 1.021 -1.869 0.619
H 0.163 -3.047 2.490
H -1.200 -2.158 2.482
H 0.319 -0.124 2.836
H -0.012 1.894 1.036
H 1.727 -0.914 2.600

Changing bonds at start, saddle and product (Å; atoms numbered as listed): N7-C8 1.45, 1.55, 2.81; O9-H22 0.96, 1.40, 4.11; N7-H22 2.40, 1.20, 1.01